Isomers, calculated energies in kcal/mol (electronic energies, gas phase; best shapes found; from a machine-learned potential, ±0.7 kcal/mol)

| isomer | energy |
|---|---|
| CC(C)/N=C1\SC(=O)C1C | 0.0 |
| C/C(C#N)=C(\S)OC(C)C | 14.5 |
| CC(=C=NC(C)C)C(=O)S | 15.2 |
| CC(=C=NC(C)C)C(O)=S | 16.2 |
| CC(C)/N=C/C1(C)SC1=O | 19.0 |
| C/C(C1=NC1(C)C)=C(/O)S | 34.6 |

---

| isomer | energy |
|---|---|
| CC1CON=C1CS | 0.0 |
| C[C@H]1CON[C@]12CS2 | 15.4 |
| CC1CON/C1=C/S | 15.9 |
| CC(C)=C(CS)N=O | 20.8 |
| C=C(C)C(CS)N=O | 28.2 |
| C[C@H]1[C@H]2ON[C@@]12CS | 47.7 |

---

| isomer | energy |
|---|---|
| CCCc1cccc(C=[N+]=[N-])c1 | 0.0 |
| CCCC1=CC=CC2=CN=NC21 | 17.8 |
| CCCC1=CC2=CN=NC2C=C1 | 19.4 |

---

| isomer | energy |
|---|---|
| CN(C)Cc1cccc(Br)c1 | 0.0 |
| CN1CC2=CCC=C(Br)C2C1 | 17.0 |
| CN(C)CC1=C=CC=C(Br)C1 | 74.8 |